Computed reactions, easiest found (electronic energies, gas phase; relative to separate molecules; products apart, ions in contact; closed-shell steps only; from a machine-learned potential)

From Cl.N=C[N+](=O)[O-]

| product | barrier (kJ/mol) | reaction energy (kJ/mol) |
|---|---|---|
| NC(Cl)[N+](=O)[O-] | 103 ± 2 | -60 ± 2 |
| N=C[N+](=O)O.[Cl-] | 132 ± 2 | 120 ± 2 |

* * *

From C/C=C/C(Cl)=C/CCN

| product | barrier (kJ/mol) | reaction energy (kJ/mol) |
|---|---|---|
| C=CC(Cl)/C=C/C.C=N | 233 ± 3 | 119 ± 3 |
| CC/C=C(Cl)\C=C\CN | 303 ± 3 | 9 ± 3 |

* * *

From CCO.CP(C)C=N

| product | barrier (kJ/mol) | reaction energy (kJ/mol) |
|---|---|---|
| CCOC(N)P(C)C | 178 ± 2 | -69 ± 2 |
| C=N.CCOP(C)C | 303 ± 2 | -31 ± 2 |
| CCNC(O)P(C)C | 314 ± 2 | -77 ± 2 |
| CP(C)C(N)CCO | 367 ± 2 | -77 ± 2 |

* * *

From CC1CC=NCN1S

| product | barrier (kJ/mol) | reaction energy (kJ/mol) |
|---|---|---|
| C[C@H]1C[C@H]2NCN1S2 | 180 ± 2 | -16 ± 2 |
| C[C@H]1C[C@@H]2NCN1S2 | 189 ± 2 | -23 ± 2 |
| CC1CC=NC=[N+]1[S-].[H][H] | 357 ± 9 | 117 ± 2 |

* * *

From C=CS[C@H](C)[C@H](N)C=C

| product | barrier (kJ/mol) | reaction energy (kJ/mol) |
|---|---|---|
| C=CC(N)C=C.CC=S | 194 ± 3 | 93 ± 3 |
| C/C=C/N.C=CSC=C | 241 ± 3 | 84 ± 3 |
| C=C[C@H]1N[C@@H](C)S[C@@H]1C | 264 ± 3 | -79 ± 3 |
| [CH-]=C[SH+]C(C)C(N)C=C | 353 ± 3 | 352 ± 3 |
| C=CC=N.C=CSCC | 425 ± 3 | 64 ± 3 |

* * *

From C#CSC(N)=C=C

| product | barrier (kJ/mol) | reaction energy (kJ/mol) |
|---|---|---|
| NC#CCC=C=S | 93 ± 2 | -54 ± 2 |
| C=C=C=N.C=C=S | 168 ± 2 | 52 ± 2 |
| C#CS.C=C=C=N | 206 ± 9 | 118 ± 2 |

* * *

From C#N.N#CC=N

| product | barrier (kJ/mol) | reaction energy (kJ/mol) |
|---|---|---|
| N=C=C=NC=N | 206 ± 2 | 137 ± 2 |
| N#C/C=N\C=N | 212 ± 2 | -32 ± 2 |
| [C-]#[N+]C(=N)C=N | 277 ± 2 | 26 ± 2 |
| N#CNC=C=N | 300 ± 2 | 39 ± 2 |

* * *

From C=CC(=C)C.N=CF

| product | barrier (kJ/mol) | reaction energy (kJ/mol) |
|---|---|---|
| CC1=CCC(F)NC1 | 120 ± 2 | -138 ± 2 |
| CC1=CCNC(F)C1 | 124 ± 2 | -138 ± 2 |
| C=C=C(C)CC(N)F | 189 ± 2 | -30 ± 2 |
| C=CC(C)(F)CC=N | 219 ± 2 | -68 ± 2 |